[1,5] hydrogen shift, calculated reaction energy and barrier (electronic energies, gas phase; closed-shell steps only)

reaction energy, barrier in kJ/mol
CC(=O)/C(=C\O)SN(C)N → C/C(O)=C(/C=O)SN(C)N: 3 ± 3, 34 ± 3
C/C=C(C)/N=C(\N)C#CO → CC/C(C)=N\C(=N)C#CO: -1 ± 3, 127 ± 3
CC1=C(C=C=O)CCO1 → C=C1OCC/C1=C/C=O: 13 ± 2, 161 ± 2
C/C=C(C)/C(CC)=N\C(O)F → CC/C(C)=C(CC)\N=C(/O)F: -18 ± 3, 170 ± 3
CC(=O)/N=C\N=S → C=C([O-])/N=C\[NH+]=S: 52 ± 9, 171 ± 9
FC1=CN=CNC1 → FC1=CNCN=C1: 33 ± 2, 250 ± 2
C=CC1C=C1N=C=O → C=CC1=CC/1=N/C=O: 13 ± 2, 262 ± 2
C/N=N/C1(Br)CCN1 → CN[N-]C1(Br)CC=[NH+]1: 227 ± 9, 268 ± 9
COCC#C/N=C/O → COC=C=C=NCO: 29 ± 2, 337 ± 2
N/C=N/C1=C(Cl)C(Cl)=C(N)C1 → N=C1CC(/N=C/N)C(Cl)=C1Cl: -4 ± 3, 339 ± 3